[1,2] shift of a group: 12 computed examples (electronic energies, gas phase; closed-shell steps only)

(reaction energy, barrier; kJ/mol)
- C[C@@H]1[C@@H](O)[C@@H]1N=O → C[C@H]1C=[N+]([O-])[C@@H]1O: -49 ± 2, 126 ± 2
- NC1([O-])C=CC(=O)C=C1c1cccs1 → NC1C=C([O-])C=C(c2cccs2)C1=O: -21 ± 4, 78 ± 4
- CNOCOC(O)CS → C[NH+]([O-])COC(O)CS: +42 ± 3, 273 ± 9
- C=C=C1SN(CC)OCN1C → C=C=C1N(C)CO/S1=N/CC: -38 ± 3, 184 ± 9
- CCCBC(=O)SC → CCC[BH-](C#[O+])SC: -74 ± 2, 36 ± 2
- C=C1NNP1C → C=C1NP1(C)=N: -42 ± 2, 161 ± 9
- CC1=[B-](C#[O+])CC1 → CC1=BC(=O)CC1: +73 ± 2, 109 ± 2
- COC(=N)C(=O)C#N → [C-]#[N+]C(=O)C(=N)OC: +63 ± 2, 198 ± 2
- CPC(C)(F)C(=O)NS → CC(C(=O)NS)=[PH](C)F: -41 ± 3, 246 ± 3
- CCC(N)C(C)(C)N=S → CCC(N)[N+]([S-])=C(C)C: -74 ± 9, 121 ± 9
- COC(=O)C(N)/C=C(/C)[O-] → COC(N)([O-])/C=C/C(C)=O: +61 ± 3, 122 ± 3
- CC1=C(C)N(C)BCS1 → CC1=[S+]C[BH-]=NC1(C)C: +188 ± 3, 350 ± 3